Computed reactions and their energies (electronic energies, gas phase; products apart; closed-shell steps only; machine-learned potential, ±0.6 kcal/mol)

reactant: CNC(C)(Br)NO
product: CNC(C)(O)NBr
reaction energy: -14 kcal/mol

---

reactant: O=C=C(Cl)N1CCC1=O
product: O=C1OC2(CC2)N=C1Cl
reaction energy: -18 kcal/mol

reactant: O=C=C(Cl)N1CCC1=O
product: O=C1CC=[N+]1/C(Cl)=C/[O-]
reaction energy: 20 kcal/mol

reactant: O=C=C(Cl)N1CCC1=O
product: O=C1OC2=CCN2C1Cl
reaction energy: 8 kcal/mol

reactant: O=C=C(Cl)N1CCC1=O
product: O=C=CC/N=C(/Cl)C=O
reaction energy: 6 kcal/mol

reactant: O=C=C(Cl)N1CCC1=O
product: O=C=CCNC(Cl)=C=O
reaction energy: 17 kcal/mol

reactant: O=C=C(Cl)N1CCC1=O
product: O=C=C(Cl)N1CC=C1O
reaction energy: 34 kcal/mol

---

reactant: C[Si]1(F)CCCC1=O
product: C=CC[Si](C)(F)C=O
reaction energy: 20 kcal/mol

reactant: C[Si]1(F)CCCC1=O
product: C[Si]1(F)CCC=C1O
reaction energy: 1 kcal/mol

reactant: C[Si]1(F)CCCC1=O
product: C[Si]1=CCCC1=O.F
reaction energy: 83 kcal/mol